Isomers by computed energy, kcal/mol (gas phase, no zero-point energy; best shapes found; machine-learned potential)

| isomer | energy |
|---|---|
| S=C1CCC(Br)=C1Cl | 0.0 |
| C/C(Br)=C(/Cl)C=C=S | 26.2 ± 0.6 |
| C=C(Br)C(Cl)=C=CS | 40.4 ± 0.6 |
| CC(Br)=C=C=CSCl | 48.0 ± 0.6 |
| C/C(Br)=C(/Cl)C1=CS1 | 53.2 ± 0.6 |

---

| isomer | energy |
|---|---|
| CC#CC(=S)C(C)C | 0.0 |
| CC#C[C@]1(C)S[C@@H]1C | 0.3 ± 0.6 |
| C=C(C#CC)C(C)S | 3.7 ± 0.6 |
| CC#CC(C)(C)C=S | 5.3 ± 0.6 |
| C=CSC(C)=C=CC | 8.3 ± 0.6 |
| C=CC(C)(S)C#CC | 8.4 ± 0.6 |
| C=C=C=C(C)C(C)S | 13.2 ± 0.6 |

---

| isomer | energy |
|---|---|
| CC1(C#N)CNN=C1OP | 0.0 |
| CC1=C[N-]C23O[PH]2=[N+]3NC1 | 10.6 ± 0.7 |
| CC1=C=NC(OP)=NNC1 | 47.8 ± 0.7 |
| C=C(C)C1=NC1(N=N)OP | 54.1 ± 0.7 |
| C=[NH+][N-]/C(=N\C#CC)OP | 57.0 ± 0.7 |
| CC1=C(/N=C(\N=N)OP)C1 | 69.4 ± 0.7 |

---

| isomer | energy |
|---|---|
| C[C@H]1CC(=O)[C@@H](C)[C@H]1Cl | 0.0 |
| C=C[C@H](C)[C@H](C)C(=O)Cl | 14.7 ± 0.6 |
| CCC[C@H]1C[C@@H]1C(=O)Cl | 17.6 ± 0.6 |
| C[C@H]1C[C@@H]1[C@H](C)C(=O)Cl | 19.1 ± 0.6 |
| C/C(=C(/O)Cl)[C@H]1C[C@@H]1C | 37.0 ± 0.6 |

---

| isomer | energy |
|---|---|
| C=CSC(=O)SNC | 0.0 |
| C=CSC(=O)CNS | 4.4 ± 0.6 |
| C=CSC1(O)CNS1 | 23.9 ± 0.6 |
| C=C/[S+]=C(\O)CN[S-] | 48.4 ± 2.1 |

---

| isomer | energy |
|---|---|
| CC(C)=CCNC=O | 0.0 |
| C=C(C)C1CNCO1 | 18.3 ± 0.6 |
| C=NCC(O)C(=C)C | 26.3 ± 0.6 |
| CC1(C)C2CN1CO2 | 39.5 ± 0.6 |

---

| isomer | energy |
|---|---|
| CC1=NO[C@@H](O)[C@@]1(C)CS | 0.0 |
| C[C@H](CSC=O)[C@H](C)N=O | 20.0 ± 0.7 |
| CC[C@@](S)(C=O)[C@H](C)N=O | 28.3 ± 0.7 |
| C[C@H](N=O)[C@@](C)(C=O)CS | 28.4 ± 0.7 |
| C[C@H](N=O)[C@]1(C)CS[C@@H]1O | 30.0 ± 0.7 |
| C[C@H](N=O)[C@@]1(C)COSC1 | 37.7 ± 0.7 |

---

| isomer | energy |
|---|---|
| [C-]#[N+]CCCN | 0.0 |
| C=N/C=C/CN | 3.7 ± 0.4 |
| C=N/C=C\CN | 3.8 ± 0.4 |
| NCC1C=NC1 | 9.9 ± 0.4 |
| C1N[C@@H]2NC[C@H]12 | 21.1 ± 0.4 |

---

| isomer | energy |
|---|---|
| N[C@]1(Br)CNCC[C@H]1S | 0.0 |
| N[C@H]1CNCC[C@@]1(S)Br | 5.4 ± 0.7 |
| C=C[C@@H](S)[C@@](N)(Br)CN | 13.7 ± 0.6 |

---

| isomer | energy |
|---|---|
| C[SiH](C=O)/C=C\F | 0.0 |
| C[Si]1=CC(F)OC1 | 13.3 ± 0.5 |
| C[Si](/C=C\F)=C/O | 23.9 ± 0.5 |
| C/C=[O+]\[SiH-]/C=C\F | 33.1 ± 2.1 |